Computed reactions, easiest found (gas phase, no zero-point energy; reactants and products apart; closed-shell steps only)

**FC1C=CC1=S.SC#CCS**

| product | barrier (kJ/mol) | reaction energy (kJ/mol) |
|---|---|---|
| F[C@H]1C[C@H](C(=C=S)CS)C1=S | 56 ± 3 | -174 ± 3 |
| F[C@H]1C=C[C@@H]1SC(=C=S)CS | 65 ± 3 | -140 ± 3 |
| F[C@H]1C(=S)C[C@@H]1C(=C=S)CS | 70 ± 3 | -175 ± 3 |
| F[C@H]1C=C[C@@H]1SC(S)=C=CS | 100 ± 3 | -92 ± 3 |
| F[C@H]1C2=C[C@H]1C(CS)=C(S)S2 | 107 ± 3 | -78 ± 3 |
| F[C@H]1C2=C[C@@H]1C(CS)=C(S)S2 | 120 ± 3 | -60 ± 3 |

* * *

**CC/C(=C\F)N(N)S**

| product | barrier (kJ/mol) | reaction energy (kJ/mol) |
|---|---|---|
| CC/C(=C\F)N=N.S | 137 ± 9 | -2 ± 2 |
| CC/C(=C\F)N([NH3+])[S-] | 137 ± 2 | 105 ± 2 |
| CC/C(=N\N)C(F)S | 164 ± 2 | -100 ± 2 |

* * *

**C=CC(=O)OC.CC(F)(Cl)Br**

| product | barrier (kJ/mol) | reaction energy (kJ/mol) |
|---|---|---|
| CO/C(O)=C/CCC(F)(Cl)Br | 247 ± 3 | 23 ± 3 |
| C=C[C@](O)(C[C@](F)(Cl)Br)OC | 323 ± 3 | 43 ± 3 |

* * *

**C=C1CC(=S)O1.NC#CCCBr**

| product | barrier (kJ/mol) | reaction energy (kJ/mol) |
|---|---|---|
| C=C1CC(SC(=C=N)CCBr)O1 | 116 ± 4 | -94 ± 4 |
| CC1(C(=C=N)CCBr)CC(=S)O1 | 123 ± 4 | -176 ± 4 |
| C=C1CC(S)(NC#CCCBr)O1 | 125 ± 4 | -36 ± 4 |
| C=C(O)CC(=S)NC#CCCBr | 144 ± 4 | -135 ± 4 |

* * *

**CC(Br)C#CN.NC(=S)SSS**

| product | barrier (kJ/mol) | reaction energy (kJ/mol) |
|---|---|---|
| CC(Br)C=C=N.N=C(S)SSS | 75 ± 4 | 0 ± 4 |
| CC(Br)=C=C(N)SC(N)SSS | 142 ± 4 | -29 ± 4 |

* * *

**C/C=C(\F)C(Br)CC**

| product | barrier (kJ/mol) | reaction energy (kJ/mol) |
|---|---|---|
| CC/C=C(/F)C(C)Br | 190 ± 9 | 9 ± 2 |
| Br.C/C=C(F)/C=C/C | 210 ± 2 | 69 ± 2 |
| Br.C=C/C(F)=C\CC | 223 ± 2 | 87 ± 2 |
| C=C.CC/C(F)=C/Br | 272 ± 2 | 130 ± 2 |
| CC=C=C(Br)CC.F | 315 ± 2 | 112 ± 2 |

* * *

**C=CNC[C@H](CCC)[C@@H](C)O**

| product | barrier (kJ/mol) | reaction energy (kJ/mol) |
|---|---|---|
| C/C=N/C[C@H](CCC)[C@@H](C)O | 271 ± 3 | -19 ± 3 |
| C[C@@H]1CCNC[C@@H]([C@@H](C)O)C1 | 454 ± 3 | -59 ± 3 |

* * *

**C#COC1=C(N)CCC1**

| product | barrier (kJ/mol) | reaction energy (kJ/mol) |
|---|---|---|
| C=[C-]/[O+]=C1/CCCC1=N | 174 ± 3 | 111 ± 3 |
| C#C.N=C1CCCC1=O | 231 ± 3 | -25 ± 3 |
| C#CO.N=C1C=CCC1 | 404 ± 3 | 38 ± 3 |

* * *

**C=CN(C)NC.C=COCCP**

| product | barrier (kJ/mol) | reaction energy (kJ/mol) |
|---|---|---|
| C=C(C[CH-][NH+](C)NC)OCCP | 280 ± 4 | 132 ± 4 |

* * *

**CC[C@H]1O[C@]1(NC)C(C)C**

| product | barrier (kJ/mol) | reaction energy (kJ/mol) |
|---|---|---|
| CCC(O)/C(=N/C)C(C)C | 129 ± 3 | -58 ± 3 |
| CCC(=O)C(NC)C(C)C | 160 ± 3 | -79 ± 3 |
| CCC(O)/C(=N\C)C(C)C | 244 ± 3 | -41 ± 3 |
| CCCO/C(=N/C)C(C)C | 246 ± 3 | -65 ± 3 |
| CCC.CCC1O/C1=N\C | 444 ± 3 | 93 ± 3 |

* * *

**C#CN1N[C@H]1[C@H](F)C[C@@H](C)[SiH3]**

| product | barrier (kJ/mol) | reaction energy (kJ/mol) |
|---|---|---|
| C=C=NN/C=C(\F)CC(C)[SiH3] | 171 ± 3 | -106 ± 3 |

* * *

**C/C=N\CC(C)(CC)SC**

| product | barrier (kJ/mol) | reaction energy (kJ/mol) |
|---|---|---|
| C=C(CC)SC.C=NCC | 251 ± 3 | 100 ± 3 |
| C/C=C(/C)SC.C=NCC | 266 ± 3 | 99 ± 3 |
| C/C=N\C=C(\C)CC.CS | 276 ± 3 | 75 ± 3 |
| C/C=N\C=C(/C)CC.CS | 279 ± 3 | 75 ± 3 |
| CC[C@]1(SC)CN[C@@H](C)C1 | 312 ± 9 | -43 ± 3 |